Computed reactions, easiest found (electronic energies, gas phase; reactants and products apart; closed-shell steps only; from a machine-learned potential)

product, barrier, reaction energy (kcal/mol)

CC#COC1(C)OCC1=O
C=C1OCC1=O.CC=C=O	30.8 ± 0.4	-8.3 ± 0.4
CC(=C=O)OC1=C(C)OC1	32.4 ± 0.6	4.0 ± 0.4  ([3,3] sigmatropic shift)
C[C@]12O[C][C@](C)(CO1)C2=O	51.2 ± 2.0	-8.8 ± 0.4
CC(=O)C(=O)CC(C)=C=O	57.7 ± 0.4	-52.6 ± 0.4
CC#COC(C)=O.[C]1CO1	76.7 ± 0.4	54.5 ± 0.4
CC#COC1(C)OC=C1O	80.5 ± 0.4	19.3 ± 0.4
C=O.CC#COC1(C)[C]O1	83.4 ± 0.5	75.9 ± 0.4  (loss of formaldehyde)

NC1CSNO1.NN1C=NOC1
N[C@H]1CSN([C@@H]2NOCN2N)O1	42.3 ± 0.9	-5.2 ± 0.8  (addition)
N[C@H]1CSN([C@H]2NOCN2N)O1	44.6 ± 0.9	-3.4 ± 0.8  (addition)
NNCO/N=C\N1OC(N)CS1	56.8 ± 0.8	-0.1 ± 0.8
NN1CON[C@H]1N[C@@H]1CSNO1	57.7 ± 0.8	-3.1 ± 0.8  (addition)
NN1CON[C@H]1N[C@H]1CSNO1	60.1 ± 0.8	-1.4 ± 0.8  (addition)

N=C(N=C=CO)ON
NOC1(N)N=C1C=O	39.8 ± 0.6	6.5 ± 0.6
N=C(/N=C/C=O)ON	49.5 ± 0.6	-23.7 ± 0.6  ([1,3] hydrogen shift)

C=NS[C@H]1N[C@@H](C)C1=C=O
CC1N=CC1=C=O.CN=S	48.0 ± 0.8	33.4 ± 2.1
CC1NC2=C1C(=O)N(C)S2	56.5 ± 0.7	-22.5 ± 0.7
C=N.CC1NC(=S)C1=C=O	60.8 ± 0.7	-6.5 ± 0.7
C=CNC(C#CO)SN=C	61.3 ± 0.7	26.3 ± 0.7

O=C1OC2(CCl)CN=C=C12
O=C=C=C=NCC(=O)CCl	16.5 ± 0.7	-48.3 ± 0.7
O=C([O-])C1=C(CCl)C[N+]#C1	25.0 ± 2.2	4.2 ± 2.1  (ring opening)

CN[C@](N)(O)[C@H](C)Cl
CC(Cl)C(N)=O.CN	33.5 ± 0.6	-1.4 ± 0.6  (loss of methylamine)
CNC(=N)C(C)Cl.O	46.1 ± 0.6	4.9 ± 0.6  (loss of water)
C/N=C(/O)C(C)Cl.N	53.8 ± 0.6	9.8 ± 0.6  (loss of ammonia)
C=CC(N)(O)NC.Cl	59.7 ± 0.6	20.9 ± 0.6  (loss of hydrogen chloride)